Computed reactant, transition state and product (gas phase, electronic energies; ±3 kJ/mol)

C=C1C(=O)O/C(=C\N)C1Br → C=C1C(=O)[C@@H](N)C(=O)[C@H]1Br ([1,3] shift of a group)

16
reactant, positions in Å
C 2.317 -0.167 1.615
C 1.348 -0.063 0.711
C 1.182 1.134 -0.162
O 1.905 2.072 -0.307
O -0.007 1.009 -0.827
C -0.679 -0.134 -0.382
C -1.972 -0.289 -0.667
N -2.702 0.575 -1.462
C 0.240 -1.005 0.383
Br 0.955 -2.489 -0.740
H 3.030 0.639 1.722
H 2.420 -1.043 2.239
H -2.473 -1.184 -0.330
H -3.681 0.633 -1.246
H -2.276 1.477 -1.604
H -0.210 -1.513 1.226

16
transition state, 250 kJ/mol above the reactant
C 2.171 -0.378 1.508
C 1.170 -0.312 0.626
C 0.546 0.923 0.169
O 0.489 2.083 0.174
O 0.198 0.162 -1.771
C -0.512 -0.384 -0.835
C -1.737 0.112 -0.416
N -2.280 1.170 -1.068
C 0.244 -1.350 0.051
Br 1.148 -2.775 -0.899
H 2.647 0.515 1.882
H 2.525 -1.341 1.845
H -2.276 -0.324 0.411
H -2.901 1.780 -0.570
H -1.669 1.598 -1.749
H -0.365 -1.829 0.812

16
product, +21 kJ/mol relative to the reactant
C 1.744 -0.450 1.712
C 0.728 -0.382 0.855
C -0.063 0.867 0.616
O 0.157 1.961 1.073
O -0.655 -0.824 -2.298
C -0.579 -0.637 -1.117
C -1.182 0.532 -0.360
N -1.716 1.592 -1.161
C 0.231 -1.444 -0.096
Br 1.602 -2.521 -0.907
H 1.987 0.417 2.311
H 2.346 -1.342 1.810
H -1.958 0.076 0.282
H -1.373 2.483 -0.824
H -1.433 1.469 -2.125
H -0.440 -2.145 0.401

Changing bonds at start, saddle and product (Å; atoms numbered as listed): C3–O5 1.37, 2.11, 3.42; C3–C7 3.50, 2.49, 1.52